Computed barriers and reaction energies (electronic energies, gas phase; reactants and products apart; closed-shell steps only; machine-learned potential)

NC1SC(=[S:4])[NH:3]1.O=c1[nH][c:1](Br)[n:2]o1>>N[C@H]1SC([S:4][C@@:1]2(Br)NC(=O)O[NH:2]2)=[N:3]1
broken N3-H5; formed C1-S4, N2-H5
Ea = 23 ± 1 kcal/mol; ΔE 6 ± 1 kcal/mol

---

N[N+]1=C=[C:2]([O-])[CH2:1]1>>N[N+](C#[C:2][O-])=[CH2:1]
broken C1-C2
Ea = 25 ± 1 kcal/mol; ΔE -4 ± 1 kcal/mol

[O-]C1=[C:2]=[N+]([NH2:1])C1>>[O-]C1=[CH:2][N+](=[NH:1])C1
broken N1-H3; formed C2-H3
Ea = 45 ± 1 kcal/mol; ΔE -31 ± 1 kcal/mol

[O-]C1=[C:2]=[N+]([NH2:1])C1>>[O-]C1=[C:2]2N(C1)[NH2+:1]2
formed N1-C2
Ea = 45 ± 2 kcal/mol; ΔE 29 ± 1 kcal/mol

[O-]C1=[C:3]=[N+:2]([NH2:1])C1>>O=C1C[N:2]=[C:3]1[NH2:1]
broken N1-N2; formed N1-C3
Ea = 52 ± 2 kcal/mol; ΔE -66 ± 1 kcal/mol

[O-]C1=[C:2]=[N+]([NH2:1])C1>>O=C1CN2[NH:1][CH:2]12
broken N1-H3; formed N1-C2, C2-H3
Ea = 56 ± 1 kcal/mol; ΔE -23 ± 1 kcal/mol

---

C[SiH:1](CN)[O:2][CH2:3]ON>>C[SiH2:1]CN.NO[CH:3]=[O:2]
broken Si1-O2, C3-H4; formed Si1-H4
Ea = 79 ± 1 kcal/mol; ΔE 32 ± 1 kcal/mol